Computed reactions and their energies (electronic energies, gas phase; reactants and products apart; closed-shell steps only)

**CC1=NN(C=S)CN=CC1=O**

| product | reaction energy (kJ/mol) | kind |
|---|---|---|
| CC1=N/[N+](=C/S)C=NC=C1[O-] | 129 ± 3 | [1,4] hydrogen shift |
| C=NC1SC=NN=C(C)C1=O | 57 ± 3 | [3,3] sigmatropic shift |
| CC1N=[N+](C=S)C=NC=C1[O-] | 103 ± 3 | hydrogen shift |
| C=N[C@H]1C(=O)[C@@]1(C)/N=N/C=S | 241 ± 3 | [3,3] sigmatropic shift |
| CC1=NN2C=NC(SC2)C1=O | 16 ± 3 |  |
| CC1=NN(C=S)C=NC=C1O | 2 ± 3 | [1,5] hydrogen shift |
| CC1=NN(C=S)CN=C=C1O | 143 ± 3 | [1,3] hydrogen shift |

**CP(CO)C(N)Cl**

| product | reaction energy (kJ/mol) | kind |
|---|---|---|
| CP(C=N)CO.Cl | 90 ± 2 | loss of hydrogen chloride |
| CC(N)P(Cl)CO | -45 ± 2 |  |
| C=P(C)(O)C(N)Cl | -12 ± 2 | [1,2] shift of a group |
| C=PC(N)Cl.CO | 155 ± 2 | loss of methanol |

**CNOC1(F)CCC(=O)C1**

| product | reaction energy (kJ/mol) | kind |
|---|---|---|
| C=N.O=C1CCC(O)(F)C1 | -72 ± 3 |  |
| CNO.O=C1C=C(F)CC1 | 89 ± 3 |  |
| CCC1(F)CC(=O)N(C)O1 | -46 ± 3 |  |
| CNOC1(F)C=C(O)CC1 | 40 ± 3 | [1,3] hydrogen shift |
| CNOC1(F)CC=C(O)C1 | 46 ± 3 | [1,3] hydrogen shift |
| C=C(O)C/C=C(\F)ONC | 149 ± 3 |  |

**CC[C@]1(S)C=C[C@@H](S)C1**

| product | reaction energy (kJ/mol) | kind |
|---|---|---|
| CC[C@]1(S)C[C@H]2S[C@H]2C1 | -11 ± 3 |  |
| CC.S=C1C=CC(S)C1 | 56 ± 3 | loss of ethane |
| CCC(C)(S)/C=C\C=S | 67 ± 3 |  |

**C/C=C(\C)CC(=N)SC**

| product | reaction energy (kJ/mol) | kind |
|---|---|---|
| C=C(C)CC.CSC#N | 66 ± 3 |  |
| C/C=C(\C)CC#N.CS | 46 ± 3 | loss of methanethiol |
| C/C=C(C)/C=C(/N)SC | 35 ± 3 | [1,3] hydrogen shift |

**C=CCCN=S.CC1=CC(=N)C1**

| product | reaction energy (kJ/mol) | kind |
|---|---|---|
| C=CC/C=N/SC1(C)CC(=N)C1 | -181 ± 9 | addition |
| CC1(C/C=C\CN=S)CC(=N)C1 | -99 ± 9 | addition |
| C[C@]12C=C(C1)N[C@@H](CCN=S)C2 | 76 ± 9 | [4+2] cycloaddition |
| C[C@]12C=C(C1)N[C@H](CCN=S)C2 | 98 ± 9 | [4+2] cycloaddition |
| C[C@]12C=C(C1)NC[C@@H]2CCN=S | 99 ± 9 | [4+2] cycloaddition |